Partners for c1ccc(Oc2ccc[nH]2)cc1: lowest calculated barriers found (gas phase, electronic energies; relative to separate molecules; machine-learned potential, ±1.1 kcal/mol)

| partner | products | barrier (kcal/mol) | reaction energy (kcal/mol) |
|---|---|---|---|
| 1,3-butadiene | C=C[C@H](C)[C@H]1C=NC(Oc2ccccc2)=C1 | 44.7 | -8.4 |
| formaldehyde oxide | C1=C[C@H]2COO[C@@]2(Oc2ccccc2)N1 | 0.2 | -53.8 |
| silane | [SiH3][C@H]1C=C[C@H](Oc2ccccc2)N1 | 40.1 | -6.2 |
| methylborane | CBC1C=CCC(Oc2ccc[nH]2)=C1 | 43.3 | -1.9 |
| formonitrile oxide | C1=C[C@H]2ON=C[C@H]2C(Oc2ccc[nH]2)=C1 | 21.9 | -13.1 |
| phosphaethene | C1=C[C@H]2CP[C@@H]1C=C2Oc1ccc[nH]1 | 19.4 | -7.3 |
| dimethylborane | CB(C)C1C=CCC=C1Oc1ccc[nH]1 | 40.8 | -1.4 |